Substituent effects on [R]c1ccccn1 with ozone (addition), calculated (gas phase, electronic energies; relative to separate molecules; lowest routes found)

R = 2-furyl: O=[O+][O-].c1ccc(-c2ccco2)nc1 → OOOc1cccc(-c2ccco2)n1

R,barrier / kJ/mol,reaction energy / kJ/mol
aminomethyl,120 ± 9,-211 ± 3
carbamoyl,126 ± 9,-210 ± 4
2-furyl,119 ± 9,-220 ± 4
bromo,128 ± 9,-216 ± 3
4-aminophenyl,114 ± 10,-224 ± 5
cyanomethyl,125 ± 9,-216 ± 4
carboxy,142 ± 9,-203 ± 4